Easiest reactions found, calculated (gas phase, electronic energies; products apart; closed-shell steps only)

**C=C(C=S)C1=NC(N)(Cl)C1**

| product | barrier (kcal/mol) | reaction energy (kcal/mol) |
|---|---|---|
| C=C(C=S)C1=NC(=N)C1.Cl | 26.2 ± 0.8 | +14.1 ± 0.8 |
| C=C(C=S)C(=C)/N=C(/N)Cl | 34.1 ± 0.7 | -8.4 ± 0.7 |
| C=C(C=S)C(=C)/N=C(\N)Cl | 37.6 ± 0.7 | -6.9 ± 0.7 |
| C=C(C=S)C(=N)CC(=N)Cl | 67.6 ± 0.7 | -8.3 ± 0.7 |

**C[C@@H]1[C@@H]2OCC[C@@H]2N1C**

| product | barrier (kcal/mol) | reaction energy (kcal/mol) |
|---|---|---|
| C/C=N/C.C1=COCC1 | 64.3 ± 2.1 | +14.1 ± 0.6 |
| C/C=C\OCC/C=N\C | 69.3 ± 2.1 | +12.4 ± 0.6 |
| C=C[C@@H]1OCC[C@@H]1NC | 73.4 ± 0.6 | +1.8 ± 0.6 |

**CC/C(C=C=O)=N/CCN**

| product | barrier (kcal/mol) | reaction energy (kcal/mol) |
|---|---|---|
| C=N.C=NC(C=C=O)CC | 60.2 ± 0.7 | +33.0 ± 0.7 |
| C=NC(=C=C=O)CC.CN | 76.8 ± 0.7 | +41.0 ± 0.7 |
| CCC1=CC(=O)C(N)CN1 | 84.7 ± 0.7 | -28.1 ± 0.7 |

**C=C=CC(C)C(=O)F**

| product | barrier (kcal/mol) | reaction energy (kcal/mol) |
|---|---|---|
| C#CCO/C(F)=C/C | 58.7 ± 0.6 | +37.0 ± 0.6 |
| C=C(F)[C@@H]1C(=O)[C@H]1C | 68.1 ± 0.6 | +23.9 ± 0.6 |
| C=C1CC1(C)C(=O)F | 68.6 ± 0.6 | +3.5 ± 0.6 |
| Cc1cc(C)c(F)o1 | 76.4 ± 0.6 | -14.9 ± 0.6 |
| C=C=C/C(C)=C(\O)F | 81.7 ± 0.6 | +18.1 ± 0.6 |
| C=C=CC(C)F.[C-]#[O+] | 87.2 ± 0.6 | +17.4 ± 0.6 |

**C[C@@H]1CCN[C@H]1N**

| product | barrier (kcal/mol) | reaction energy (kcal/mol) |
|---|---|---|
| CC1C=NCC1.N | 59.6 ± 0.5 | +9.0 ± 0.5 |
| CC(C=N)CCN | 72.1 ± 0.5 | +8.8 ± 0.5 |
| C=NC(N)C(C)C | 108.7 ± 0.5 | +11.5 ± 0.5 |

**S=C=C1NS1**

| product | barrier (kcal/mol) | reaction energy (kcal/mol) |
|---|---|---|
| N=C1SC1=S | 17.7 ± 2.0 | -32.8 ± 0.4 |
| S=C=C=[NH+][S-] | 27.5 ± 2.0 | -4.4 ± 0.4 |

**C=C1C[SiH2]CCB1CO**

| product | barrier (kcal/mol) | reaction energy (kcal/mol) |
|---|---|---|
| CC12COB1CC[SiH2]C2 | 41.7 ± 0.6 | -29.5 ± 0.6 |
| C=C=C[SiH2]CCBCO | 47.7 ± 0.6 | +38.8 ± 0.6 |
| C#CC[SiH2]CCBCO | 51.2 ± 0.6 | +42.8 ± 0.6 |
| C=C1BCC[SiH2]C1.C=O | 82.4 ± 0.8 | +25.2 ± 0.6 |

**C=C[Si@@H]1[C@@H](C#CC)SCN1N**

| product | barrier (kcal/mol) | reaction energy (kcal/mol) |
|---|---|---|
| C=C[SiH](C=C=CC)N(N)C=S | 43.3 ± 0.8 | -8.3 ± 0.8 |
| C=C[Si@]12/C(=C\C)[C@H]1SCN2N | 58.6 ± 0.8 | +10.0 ± 0.8 |
| C=C[Si@@H]1[C@@H](C#CC)S[CH-]N1[NH3+] | 64.2 ± 0.8 | +62.6 ± 0.8 |
| CC1=CC2SCN(N)[Si]2=CC1 | 87.7 ± 2.1 | -2.8 ± 0.8 |